Easiest reactions found, calculated (electronic energies, gas phase; closed-shell steps only; machine-learned potential, ±0.6 kcal/mol)

reactant: CS[C@H]1BN(C)[C@H](N)O1
product: CSC(O)BN(C)C=N
barrier: 57.2 kcal/mol
reaction energy: 9.3 kcal/mol

reactant: CS[C@H]1BN(C)[C@H](N)O1
product: CN(C=N)[BH-]1C(O)[S+]1C
barrier: 59.9 kcal/mol
reaction energy: 8.8 kcal/mol

reactant: CS[C@H]1BN(C)[C@H](N)O1
product: CNBC(OC=N)SC
barrier: 62.0 kcal/mol
reaction energy: 6.3 kcal/mol